Easiest reactions found, calculated (electronic energies, gas phase; reactants and products apart; closed-shell steps only)

Reactions of CC1(C)OC2OC2=C(N)N1N
* CC1(C)OC=C([O-])C(N)=[N+]1N, Ea = 15 ± 3 kJ/mol   reaction energy -181 ± 3 kJ/mol  (ring opening)
Reactions of N#CCCC(=O)F.O=CO
* N=C(CCC(=O)F)OC=O, Ea = 90 ± 3 kJ/mol   reaction energy -13 ± 3 kJ/mol  (addition)
* O=C(F)CC=C=NC(O)O, Ea = 202 ± 3 kJ/mol   reaction energy 115 ± 3 kJ/mol  (addition)
* N#CCCC=O.O=C(O)F, Ea = 299 ± 3 kJ/mol   reaction energy 33 ± 3 kJ/mol
Reactions of CCO.O=C(F)CO
* CCOC(=O)CO.F, Ea = 112 ± 2 kJ/mol   reaction energy -49 ± 2 kJ/mol
* CCOC(O)(F)CO, Ea = 143 ± 2 kJ/mol   reaction energy -38 ± 2 kJ/mol  (addition)
Reactions of C=COC.CC(=O)OCC(=O)F
* COC(C)O/C(F)=C\OC(C)=O, Ea = 172 ± 4 kJ/mol   reaction energy 27 ± 4 kJ/mol  (addition)
* C=C(OCC(=O)F)OC(C)OC, Ea = 183 ± 4 kJ/mol   reaction energy 43 ± 4 kJ/mol  (addition)
* COCCO/C(F)=C\OC(C)=O, Ea = 247 ± 4 kJ/mol   reaction energy 73 ± 4 kJ/mol  (addition)
* CO[C@@H]1CO[C@]2(F)CO[C@@]1(C)O2, Ea = 248 ± 4 kJ/mol   reaction energy -2 ± 4 kJ/mol
* C=C(OCCOC)OCC(=O)F, Ea = 249 ± 4 kJ/mol   reaction energy 80 ± 4 kJ/mol  (addition)
Reactions of CC(=O)OCC(=O)F.c1cc[nH]c1
* CC(=O)OC[C@@]1(F)O[C@@H]2C=C[C@H]1N2, Ea = 137 ± 4 kJ/mol   reaction energy 90 ± 4 kJ/mol  ([4+2] cycloaddition)
* C[C@@](O)(OCC(=O)F)[C@@H]1C=CN=C1, Ea = 214 ± 4 kJ/mol   reaction energy 77 ± 4 kJ/mol  (addition)
* C=C(OCC(=O)F)OC1CC=CN1, Ea = 232 ± 4 kJ/mol   reaction energy 145 ± 4 kJ/mol  (addition)
* CC(O)(OCC(=O)F)n1cccc1, Ea = 233 ± 4 kJ/mol   reaction energy 12 ± 4 kJ/mol  (addition)
* CC(=O)O[C@@H](C(=O)F)[C@@H]1C=CCN1, Ea = 233 ± 4 kJ/mol   reaction energy 15 ± 4 kJ/mol  (addition)
Reactions of C#CC(O)Cl
* C#CC=O.Cl, Ea = 145 ± 1 kJ/mol   reaction energy 39 ± 1 kJ/mol  (loss of hydrogen chloride)
* OC=C=CCl, Ea = 195 ± 2 kJ/mol   reaction energy -5 ± 1 kJ/mol  ([1,3] shift of a group)
* C=C(Cl)C=O, Ea = 208 ± 2 kJ/mol   reaction energy -107 ± 1 kJ/mol
* C=C1OC1Cl, Ea = 305 ± 1 kJ/mol   reaction energy 19 ± 1 kJ/mol
* C#C.O=CCl, Ea = 346 ± 1 kJ/mol   reaction energy 38 ± 1 kJ/mol  (loss of acetylene)
Reactions of C=CC(N)NC
* C=CC=N.CN, Ea = 235 ± 2 kJ/mol   reaction energy 57 ± 2 kJ/mol  (loss of methylamine)
* C/C=C/N.C=N, Ea = 238 ± 2 kJ/mol   reaction energy 60 ± 2 kJ/mol
* C=C/C=N/C.N, Ea = 264 ± 9 kJ/mol   reaction energy 28 ± 2 kJ/mol  (loss of ammonia)
* C=[C-]C([NH3+])NC, Ea = 307 ± 2 kJ/mol   reaction energy 281 ± 2 kJ/mol  ([1,3] hydrogen shift)
* CN[C@@H]1N[C@@H]1C, Ea = 321 ± 2 kJ/mol   reaction energy 38 ± 2 kJ/mol
Reactions of C=C(F)C(=S)C(C)=O
* CC(=O)C1=C(F)CS1, Ea = 134 ± 2 kJ/mol   reaction energy 0 ± 2 kJ/mol  (ring closure (ring of 4))
* CC1=[O+]CC(F)=C1[S-], Ea = 153 ± 2 kJ/mol   reaction energy 69 ± 2 kJ/mol  (ring closure (ring of 5))
* C=C([O-])C(=[SH+])C(=C)F, Ea = 216 ± 9 kJ/mol   reaction energy 174 ± 9 kJ/mol  ([1,4] hydrogen shift)
* C=C(O)C(=S)C(=C)F, Ea = 295 ± 3 kJ/mol   reaction energy 24 ± 2 kJ/mol  ([1,3] hydrogen shift)
* C#CC(=S)C(C)=O.F, Ea = 336 ± 2 kJ/mol   reaction energy 115 ± 2 kJ/mol  (loss of hydrogen fluoride)
Reactions of O=C(F)CBr.Oc1ccccc1
* O=C1C=CC=C[C@@H]1[C@](O)(F)CBr, Ea = 117 ± 4 kJ/mol   reaction energy 28 ± 4 kJ/mol  (addition)
* OC(F)(CBr)Oc1ccccc1, Ea = 162 ± 4 kJ/mol   reaction energy -29 ± 4 kJ/mol  (addition)
* OC1=CC=CC(O/C(F)=C\Br)C1, Ea = 241 ± 4 kJ/mol   reaction energy 163 ± 4 kJ/mol  (addition)
* O=C1C=CC=C[C@@H]1O[C@@H](F)CBr, Ea = 282 ± 4 kJ/mol   reaction energy 106 ± 4 kJ/mol  (addition)
* CBr.O=C(F)Oc1ccccc1, Ea = 325 ± 4 kJ/mol   reaction energy -10 ± 4 kJ/mol
Reactions of C=P.CC(C)CC(=O)F
* CPO/C(F)=C/C(C)C, Ea = 127 ± 3 kJ/mol   reaction energy -37 ± 3 kJ/mol  (addition)
* CC(C)/C=C(\F)OCP, Ea = 170 ± 3 kJ/mol   reaction energy 49 ± 3 kJ/mol  (addition)
* C=PF.CC(C)CC=O, Ea = 194 ± 3 kJ/mol   reaction energy -36 ± 3 kJ/mol
* CC(C)CCPC(=O)F, Ea = 294 ± 9 kJ/mol   reaction energy -94 ± 3 kJ/mol
Reactions of C=P(C)(C)C.O=C(F)C[SiH3]
* CP(C)(C)(F)CC(=O)C[SiH3], Ea = -7 ± 3 kJ/mol   reaction energy -146 ± 3 kJ/mol
Reactions of Br.N#CCC(=O)F
* N#CCC(O)(F)Br, Ea = 141 ± 2 kJ/mol   reaction energy -10 ± 2 kJ/mol  (addition)
* F.N#CCC(=O)Br, Ea = 143 ± 2 kJ/mol   reaction energy 8 ± 2 kJ/mol
* N=C(Br)CC(=O)F, Ea = 146 ± 2 kJ/mol   reaction energy -32 ± 2 kJ/mol  (addition)